Lowest calculated barriers found (gas phase, electronic energies; reactants and products apart)

reaction, barrier, reaction energy (kcal/mol)
C[SiH2]/C(C)=C(/C)C(O)OCl>>C[SiH2]O/C(C)=C(/C)C=O.Cl  33.9 ± 0.7  -60.5 ± 0.7
C[SiH2]/C(C)=C(/C)C(O)OCl>>C[SiH2]/C(C)=C(/C)Cl.O=CO  39.2 ± 2.1  -45.0 ± 0.7
C[SiH2]/C(C)=C(/C)C(O)OCl>>C[SiH2]/C(C)=C(/C)C=O.OCl  40.1 ± 0.7  9.7 ± 0.7
C[SiH2]/C(C)=C(/C)C(O)OCl>>C[SiH2]C(C)(OCl)/C(C)=C\O  49.1 ± 0.7  0.4 ± 0.7
O=C=C=C=NC1(C(=O)Cl)CN1>>C=[NH+]/C(N=C=C=C=O)=C(/[O-])Cl  32.6 ± 0.8  -0.6 ± 0.8
O=C=C=C=NC1(C(=O)Cl)CN1>>N#CC=C=O.O=C(Cl)C1=NC1  41.7 ± 0.8  14.9 ± 0.8
O=C=C=C=NC1(C(=O)Cl)CN1>>N#CC(=C=O)CC(=N)C(=O)Cl  59.4 ± 0.8  -35.8 ± 0.8
O=C=C=C=NC1(C(=O)Cl)CN1>>N=C/C(=N\C=C=C=O)C(=O)Cl  63.1 ± 2.1  1.5 ± 0.8
C=C=N/C=C/S.FCBr>>Br.C=C=NC(C=S)CF  54.6 ± 0.6  -4.5 ± 0.6
C=CC(=C=CS)OC>>C/C=C(/OC)C1=CS1  34.7 ± 0.6  15.7 ± 0.6
C=CC(=C=CS)OC>>COC1=CC/C1=C\S  36.6 ± 0.6  -7.4 ± 0.6
C=CC(=C=CS)OC>>C=C/C(=C\C=S)OC  39.6 ± 0.6  -20.9 ± 0.6
C=CC(=C=CS)OC>>C/C=C(\C#CS)OC  44.2 ± 0.6  1.1 ± 0.6
C=CC(=C=CS)OC>>C#C/C(=C\CS)OC  46.5 ± 0.6  2.6 ± 0.6
C=CC(=C=CS)OC>>C=CC#CCS.C=O  54.8 ± 0.6  15.3 ± 0.6
C=CC(=C=CS)OC>>C=O.CC=C=C=CS  63.5 ± 0.6  20.4 ± 0.6
COC1C=C1F>>C=O.FC1=CC1  47.1 ± 0.4  14.4 ± 0.4
COC1C=C1F>>C=O.FC1C=C1  47.1 ± 0.5  3.1 ± 0.4
COC1C=C1F>>COC1(F)C=C1  56.0 ± 0.4  -12.3 ± 0.4
COC1C=C1F>>C=[O+][CH-]/C=C/F  67.0 ± 0.5  7.6 ± 2.0
C/C=C(/F)S.N#CC1CC1>>CC(C(=N)C1CC1)C(F)=S  20.1 ± 0.7  -16.5 ± 0.7
C/C=C(/F)S.N#CC1CC1>>CC(/N=C/C1CC1)C(F)=S  34.0 ± 0.7  -10.0 ± 0.7
C=CC(S)(C#CN)C(C)=O>>C=C[C@@]12C=C(N)O[C@]1(C)S2  40.0 ± 0.7  -30.8 ± 0.7
C=CC(S)(C#CN)C(C)=O>>C=C[C@@]1(C(C)=O)S[C@H]1[C]N  42.8 ± 0.8  4.6 ± 0.7
C=CC(S)(C#CN)C(C)=O>>CC(=O)[C@@]1(S)C(=C=N)[C@@H]1C  47.6 ± 0.7  -0.8 ± 0.7
C=CC(S)(C#CN)C(C)=O>>C=CC(=C=C=N)C(C)(O)S  51.5 ± 0.7  8.5 ± 0.7
C=CC(S)(C#CN)C(C)=O>>C=C=O.C=CC(S)=C=CN  65.2 ± 0.7  19.6 ± 0.7
C#COB(C)O.COC(=S)CBr>>C=C(OB(C)O)S/C(=C\Br)OC  39.9 ± 0.8  -27.0 ± 0.8
CC(=C=S)C(O)N=S>>C=C=C=S.O/C=N\S  31.7 ± 2.1  13.8 ± 2.1
CC(=C=S)C(O)N=S>>C/C(=C/N=S)C(O)=S  38.1 ± 2.1  -22.9 ± 2.1
CC(=C=S)C(O)N=S>>CC(=C=S)/C(O)=N\S  48.0 ± 2.1  -27.3 ± 2.1
O=C=C(Br)C1CO1>>O=C1OCC=C1Br  29.7 ± 0.5  -49.8 ± 0.5
O=C=C(Br)C1CO1>>O=C/C=C(/Br)C=O  36.5 ± 0.5  -26.0 ± 0.5
O=C=C(Br)C1CO1>>O=C1COC=C1Br  45.5 ± 0.5  -36.4 ± 0.5
O=C=C(Br)C1CO1>>O=C1O[C@@H]2C[C@]12Br  49.8 ± 2.1  -14.8 ± 0.5
O=C=C(Br)C1CO1>>O=CCOC#CBr  75.0 ± 0.5  23.6 ± 0.5
C/N=C/CC(=O)CN>>CNC1CC(=O)CN1  51.7 ± 0.6  -6.3 ± 0.6
C/N=C/CC(=O)CN>>C=C(O)CN/C=N/C  59.5 ± 0.6  5.2 ± 0.6
C/N=C/CC(=O)CN>>C/N=C/CC1(O)CN1  62.2 ± 0.6  17.3 ± 0.6
C/N=C/CC(=O)CN>>C/N=C/C/C(O)=C\N  68.3 ± 0.6  9.7 ± 0.6
C/N=C/CC(=O)CN>>C/C=N/C.C=N.[C-]#[O+]  82.0 ± 0.6  27.0 ± 0.6
S=C=C1C=CNO1>>N=C/C=C(\[O-])C#[S+]  18.0 ± 2.1  -13.1 ± 0.5
S=C=C1C=CNO1>>S=Cc1ccno1  61.7 ± 0.6  -42.1 ± 0.5